Computed reactions, easiest found (gas phase, electronic energies; relative to separate molecules; closed-shell steps only; from a machine-learned potential, ±3 kJ/mol)

C=C1OC(F)O1.O=C=S

| product | barrier (kJ/mol) | reaction energy (kJ/mol) |
|---|---|---|
| O=C1SC[C@@]12O[C@H](F)O2 | 255 | 9 |